Easiest calculated reactions found for CN(C)CN=C=O, by partner (gas phase, no zero-point energy; relative to separate molecules; closed-shell steps only; ±3 kJ/mol)

- hydrazine → CN(C)C/N=C(\[O-])[NH2+]N (barrier 26 kJ/mol, reaction energy 23 kJ/mol)
- formic acid → CN(C)CNC(=O)OC=O (barrier 52 kJ/mol, reaction energy -46 kJ/mol)
- methanethiol → CSC(=O)NCN(C)C (barrier 141 kJ/mol, reaction energy -86 kJ/mol)
- silane → CN(C)CN([SiH3])C=O (barrier 143 kJ/mol, reaction energy -134 kJ/mol)
- N,N-dimethylvinylamine → CN(C)C1C[N+](C)(C)CN=C1[O-] (barrier 186 kJ/mol, reaction energy 40 kJ/mol)
- trimethylphosphine → CC(=O)N(CN(C)C)P(C)C (barrier 352 kJ/mol, reaction energy -81 kJ/mol)